Computed reactions and their energies (gas phase, no zero-point energy; reactants and products apart; closed-shell steps only; ±2 kJ/mol)

product, reaction energy (kJ/mol)

C=CC(N)NO.COC(P)OC
COC(OC)P[C@H](C)[C@@H](N)NO	-133  (addition)
CO[C@H](P)OCCC[C@@H](N)NO	-117  (addition)
COC(OC)[C@H](CP)[C@H](N)NO	-119

---

C=C(F)C(S)(Cl)CCl
C=C(F)C(=S)CCl.Cl	+43  (loss of hydrogen chloride)
F/C(CCl)=C(\S)CCl	-16  ([1,3] shift of a group)
C[C@]1(F)S[C@@]1(Cl)CCl	-34
F/C(CS)=C(\Cl)CCl	-8  ([1,3] shift of a group)
C#CC(S)(Cl)CCl.F	+120  (loss of hydrogen fluoride)